Calculated barriers for different R in [R]CO with dimethylamine (electronic energies, gas phase; reactants and products apart; closed-shell steps only; lowest routes found; from a machine-learned potential, ±0.5 kcal/mol)

R = 2-hydroxyethyl: CNC.OCCCO → CN(C)CCCO.O

| R | barrier relative to R = H (kcal/mol) | reaction energy (kcal/mol) |
|---|---|---|
| aminomethyl | 5.2 | -7.2 |
| 2-hydroxyethyl | 3.1 | -6.8 |
| methyl | 2.2 | -8.6 |
| H | 0.0 | -10.8 |
| oxiranyl | -0.2 | -8.2 |
| hydroxymethyl | -5.1 | -9.8 |
(R = H: 71.9 kcal/mol)